Computed reactant, transition state and product (electronic energies, gas phase; ±0.8 kcal/mol)

C=C(N/C(C)=C(\C)O)OCN → C=C=C(C)NC(=C)OCN.O (loss of water)

25
reactant, positions in Å
C -1.626 -0.303 -1.217
C -1.116 -0.322 0.018
N 0.209 -0.051 0.361
C 1.141 0.308 -0.651
C 1.090 1.749 -1.068
C 2.027 -0.583 -1.117
C 2.074 -2.032 -0.773
O 3.042 -0.246 -1.975
O -1.891 -0.618 1.102
C -2.040 0.475 2.017
N -3.009 0.075 2.989
H -2.686 -0.436 -1.350
H -0.984 -0.186 -2.075
H 0.556 -0.678 1.070
H 1.477 1.911 -2.075
H 1.645 2.384 -0.376
H 0.056 2.088 -1.068
H 2.251 -2.606 -1.681
H 1.140 -2.363 -0.328
H 2.895 -2.246 -0.088
H 3.037 0.704 -2.112
H -1.096 0.678 2.521
H -2.319 1.352 1.423
H -2.869 0.544 3.868
H -3.955 0.233 2.675

25
transition state, 83 kcal/mol above the reactant
C -1.828 -0.228 -1.101
C -1.285 -0.231 0.117
N 0.082 -0.107 0.417
C 0.996 0.123 -0.646
C 0.982 1.493 -1.244
C 1.820 -0.873 -0.946
C 2.192 -2.221 -0.813
O 3.008 -0.401 -2.109
O -2.051 -0.389 1.234
C -2.067 0.756 2.094
N -2.976 0.457 3.158
H -2.901 -0.248 -1.200
H -1.210 -0.239 -1.984
H 0.382 -0.857 1.028
H 1.468 1.500 -2.214
H 1.500 2.189 -0.581
H -0.042 1.844 -1.352
H 3.106 -1.525 -1.881
H 1.471 -2.965 -1.125
H 2.809 -2.491 0.038
H 3.718 0.090 -1.668
H -1.076 0.929 2.510
H -2.348 1.615 1.475
H -2.766 0.993 3.984
H -3.936 0.618 2.894

25
product, 27 kcal/mol relative to the reactant
C -2.085 -0.348 -0.878
C -1.545 -0.333 0.341
N -0.173 -0.345 0.643
C 0.784 -0.210 -0.397
C 0.873 1.138 -1.050
C 1.605 -1.199 -0.671
C 2.456 -2.173 -0.880
O 3.522 0.086 -3.181
O -2.322 -0.331 1.461
C -2.161 0.833 2.280
N -3.103 0.725 3.349
H -3.152 -0.244 -0.985
H -1.470 -0.488 -1.753
H 0.050 -1.080 1.300
H 1.602 1.132 -1.856
H 1.166 1.879 -0.305
H -0.094 1.439 -1.450
H 3.268 -0.535 -2.491
H 2.282 -2.914 -1.650
H 3.351 -2.276 -0.279
H 4.458 0.236 -3.044
H -1.153 0.865 2.693
H -2.302 1.703 1.628
H -2.790 1.216 4.171
H -4.019 1.057 3.090

Changing bonds at start, saddle and product (Å; atoms numbered as listed): C6–O8 1.37, 1.73, 3.41; C7–H18 1.09, 1.57, 2.44; O8–H18 2.51, 1.15, 0.96


C=CCC([O-])c1ccc(C#N)cc1 → C=CCC(O)c1[c-]cc(C#N)cc1 ([1,4] hydrogen shift)

23
reactant, positions in Å
C -0.292 -4.103 1.192
C 0.298 -3.263 0.339
C 0.369 -1.786 0.497
C -0.124 -1.087 -0.819
O 0.593 -1.442 -1.879
C -0.116 0.426 -0.540
C -0.916 1.034 0.432
C -0.862 2.402 0.651
C 0.004 3.190 -0.115
C 0.067 4.603 0.103
N 0.120 5.748 0.279
C 0.802 2.594 -1.098
C 0.733 1.224 -1.305
H -0.753 -3.746 2.106
H -0.337 -5.167 0.999
H 0.738 -3.630 -0.582
H 1.411 -1.475 0.617
H -0.197 -1.471 1.382
H -1.218 -1.345 -0.881
H -1.593 0.426 1.019
H -1.481 2.869 1.405
H 1.463 3.214 -1.689
H 1.310 0.701 -2.059

23
transition state, 17 kcal/mol above the reactant
C -0.244 -4.178 1.000
C 0.360 -3.251 0.253
C 0.332 -1.784 0.521
C -0.153 -1.000 -0.712
O 0.687 -1.189 -1.792
C -0.173 0.506 -0.416
C -0.926 1.129 0.575
C -0.833 2.507 0.727
C 0.019 3.227 -0.119
C 0.118 4.649 0.036
N 0.203 5.801 0.160
C 0.767 2.571 -1.114
C 0.682 1.190 -1.287
H -0.797 -3.907 1.890
H -0.207 -5.228 0.739
H 0.896 -3.541 -0.643
H 1.345 -1.426 0.731
H -0.295 -1.572 1.393
H -1.185 -1.331 -0.928
H -1.585 0.561 1.224
H -1.403 3.028 1.485
H 1.406 3.183 -1.742
H 1.002 -0.025 -1.922

23
product, 14 kcal/mol relative to the reactant
C -0.264 -4.120 1.048
C 0.353 -3.225 0.271
C 0.359 -1.750 0.505
C -0.154 -0.980 -0.719
O 0.633 -1.297 -1.837
C -0.110 0.528 -0.487
C -0.898 1.108 0.511
C -0.846 2.477 0.723
C 0.005 3.241 -0.084
C 0.074 4.658 0.114
N 0.134 5.808 0.269
C 0.780 2.627 -1.083
C 0.756 1.246 -1.333
H -0.803 -3.813 1.936
H -0.248 -5.176 0.816
H 0.876 -3.553 -0.619
H 1.382 -1.405 0.682
H -0.240 -1.506 1.386
H -1.193 -1.290 -0.904
H -1.560 0.500 1.123
H -1.446 2.954 1.486
H 1.414 3.282 -1.675
H 1.014 -0.394 -2.070

Bond lengths, start to saddle to product (Å; atoms in order): C13–H23 1.08, 1.41, 1.82; O5–H23 2.27, 1.21, 1.01